Loss of carbon dioxide: 10 computed examples (gas phase, no zero-point energy; products apart; closed-shell steps only; from a machine-learned potential)

(reaction energy, barrier; kcal/mol)
CC(C(=O)O)S(C)(=O)=O → CC=S(C)(=O)O.O=C=O: 41.7 ± 0.6, 42.0 ± 0.6
C=CC(C)C(=O)O → C/C=C\C.O=C=O: -6.3 ± 0.3, 44.2 ± 0.3
C#CC(C)(C)OC(=O)F → CC(C)=C=CF.O=C=O: -7.3 ± 0.6, 51.7 ± 0.6
CC(C(=O)O)c1ccco1 → C/C=C1\C=CCO1.O=C=O: 9.0 ± 0.4, 56.7 ± 0.4
CC(C(=O)O)c1ccc(Cl)cc1 → C/C=C1/C=CC(Cl)=CC1.O=C=O: 24.5 ± 0.8, 58.3 ± 0.9
O=C(O)C(CC(F)F)c1ccc(F)cc1 → FC1=CC/C(=C/CC(F)F)C=C1.O=C=O: 26.1 ± 1.1, 59.6 ± 1.1
O=C(O)CC[SiH3] → CC[SiH3].O=C=O: -4.8 ± 0.4, 76.5 ± 0.4
CC(C(=O)O)c1ccc(C(F)(F)F)cc1 → CCc1ccc(C(F)(F)F)cc1.O=C=O: -5.3 ± 1.1, 76.7 ± 1.1
N#CCC(C(=O)O)c1ccccc1 → N#CCCc1ccccc1.O=C=O: -6.0 ± 0.9, 76.9 ± 0.9
N#CC(CCC(=O)O)C(=O)O → CCC(C#N)C(=O)O.O=C=O: -4.6 ± 0.8, 79.7 ± 0.8